Isomers by computed energy, kcal/mol (electronic energies, gas phase; best shapes found; ±0.5 kcal/mol)

isomer,energy
C[C@@H]1S[C@@H]1CON,0.0
CC(S)/C=C/ON,2.5
C/C=C(/S)CON,3.5
C=CC(S)CON,6.7